Lowest calculated barriers found (gas phase, no zero-point energy; products apart; closed-shell steps only; machine-learned potential)

Reactant: CCC(C)/C(C)=N\N
Product: C/C=C(\C)N=N.CC
Reaction energy: 23.8 ± 0.6 kcal/mol
Barrier: 69.8 ± 0.6 kcal/mol

Reactant: CCN(C)SNC1CO1
Product: CCN(C)S/N=C/CO
Reaction energy: -13.7 ± 0.6 kcal/mol
Barrier: 35.6 ± 0.6 kcal/mol

Reactant: CCN(C)SNC1CO1
Product: CCN(C)SNCC=O
Reaction energy: -15.7 ± 0.6 kcal/mol
Barrier: 43.9 ± 0.6 kcal/mol

Reactant: CCN(C)SNC1CO1
Product: C=[N+]([S-])CC.N=CCO
Reaction energy: 5.2 ± 0.6 kcal/mol
Barrier: 49.6 ± 0.7 kcal/mol

Reactant: CCN(C)SNC1CO1
Product: CCN(C)SOCC=N
Reaction energy: -5.7 ± 0.6 kcal/mol
Barrier: 56.9 ± 0.6 kcal/mol

Reactant: CCN(C)SNC1CO1
Product: CCN(C)SNC(C)=O
Reaction energy: -39.4 ± 0.6 kcal/mol
Barrier: 64.8 ± 2.1 kcal/mol

Reactant: CCC(=O)[C@@H](N)/C=C/[C@H](N)S
Product: CCC(=O)[C@@H](N)/C=C/[C@H]([NH3+])[S-]
Reaction energy: 21.4 ± 0.8 kcal/mol
Barrier: 34.2 ± 0.8 kcal/mol

Reactant: C/N=C(\N=N\CN)C(=N)N
Product: C=N/C(=N\NCN)C(=N)N
Reaction energy: -6.3 ± 0.7 kcal/mol
Barrier: 30.2 ± 0.7 kcal/mol